Calculated reactions (gas phase, electronic energies; relative to separate molecules; closed-shell steps only; machine-learned potential)

reaction, barrier (kcal/mol)
CNOC(C)(N)C=N >> CC(=N)C=N.CNO  51.1 ± 0.6
CNOC(C)(N)C=N >> C=N.CC(N)(O)C=N  59.3 ± 0.6
CNOC(C)(N)C=N >> C=C(C=N)ONC.N  76.4 ± 0.6
O=C=NSC=O.OC1CC1(Cl)Cl >> O=CSNC(=O)OC1CC1(Cl)Cl  32.9 ± 0.9
O=C=NSC=O.OC1CC1(Cl)Cl >> O=CS/N=C(/O)OC1CC1(Cl)Cl  41.7 ± 0.8
O=C=NSC=O.OC1CC1(Cl)Cl >> [O-]C1=N[S+]2C(CC(O)C2(Cl)Cl)O1  61.2 ± 2.2
CCNC(N)C(=O)F >> CCN.N=CC(=O)F  56.2 ± 0.6
CCNC(N)C(=O)F >> CC/N=C/C(=O)F.N  56.3 ± 0.6
CCNC(N)C(=O)F >> CC/N=C\C(=O)F.N  60.2 ± 0.6
CCNC(N)C(=O)F >> CC=N.N/C=C(/O)F  62.7 ± 0.6
CCNC(N)C(=O)F >> CCNC(N)=C=O.F  64.2 ± 0.6
CCNC(N)C(=O)F >> C=C.NC(N)C(=O)F  76.4 ± 0.6
COC(O)C1(N)CC1 >> CO.NC1(C=O)CC1  48.0 ± 0.6
COC(O)C1(N)CC1 >> CC/C(N)=C(\O)OC  71.9 ± 2.1
CBN(CC)CC(=S)S >> CBN(C=C(S)S)CC  57.6 ± 0.6
CBN(CC)CC(=S)S >> C=C(S)S.CBN=CC  62.8 ± 0.6
CBN(CC)CC(=S)S >> CBN(C=C=S)CC.S  69.8 ± 0.6
CBN(CC)CC(=S)S >> CBN(C)CC.S=C=S  72.8 ± 2.1
NC1=NCCC1 >> N=C1CCCN1  52.1 ± 0.4
NC1=NCCC1 >> NC1=CCC=N1.[H][H]  68.2 ± 0.5
NC1=NCCC1 >> NC1=CCCN1  90.5 ± 0.4
NC1=NCCC1 >> CCCN=C=N  94.4 ± 0.4
NC1=NCCC1 >> N[C@@]12C[C@@H]1CN2  94.9 ± 0.5
NC1=NCCC1 >> N=C1CCC=N1.[H][H]  98.0 ± 0.4
NC1=NCCC1 >> C=N/C(N)=C\C  100.5 ± 0.4